Calculated relative energies of isomers, kcal/mol (electronic energies, gas phase; best shapes found; ±0.6 kcal/mol)

CC1(C)C=C(F)CS1  0.0
C=C(F)C1SC1(C)C  12.4
C=C(F)C(S)=C(C)C  16.2
C=C(C)S/C=C(/C)F  17.6
C=C(C)C(S)C(=C)F  19.7